Lowest calculated barriers found (gas phase, electronic energies; products apart; machine-learned potential, ±0.6 kcal/mol)

reaction, barrier, reaction energy (kcal/mol)
C#CC[C@](C)(Br)[C@H](N)Cl -> C#CCC(C)(Br)C=N.Cl | 29 | 19
C#CC[C@](C)(Br)[C@H](N)Cl -> Br.C#CCC(=C)C(N)Cl | 54 | 24
C#CC[C@](C)(Br)[C@H](N)Cl -> Br.C#C/C=C(\C)C(N)Cl | 56 | 19
C#CC[C@](C)(Br)[C@H](N)Cl -> C=C1C[C@](C)(Br)[C@@H](Cl)N1 | 59 | -29
C#CC[C@](C)(Br)[C@H](N)Cl -> C=C(Br)C(N)Cl.C=C=C | 66 | 29